Loss of acetaldehyde, calculated barrier and reaction energy (gas phase, no zero-point energy; products apart; closed-shell steps only; from a machine-learned potential, ±2 kJ/mol)

(barrier, reaction energy; kJ/mol)
C=COC1CC=CCC1 | C1=CCCC=C1.CC=O | 192 | 22
CCOC(S)C(C)=C=N | C/C(C=N)=C\S.CC=O | 205 | -31
CCOC1CC1=C(C)C | CC(C)C1=CC1.CC=O | 247 | 81
C/C=C(/S)[C@H](S)[C@@H](C)O | CC/C(S)=C/S.CC=O | 180 | 55
C=N/C(C)=C(\O)C(C)=O | C=NC(C)=C=O.CC=O | 479 | 143
C=COC1CC=CCC1 | C1=CCC=CC1.CC=O | 205 | 22
C/C=C(/C)COC(C)Cl | C=C(C)C(C)Cl.CC=O | 178 | 30
CC[C@](C)(N)[C@@H](C)O | CC=O.CCC(C)N | 394 | 62
C[C@H](O)C[C@H]1CC[C@@H](C)O1 | CC=O.C[C@H]1CC[C@@H](C)O1 | 393 | 67
CCC#CC(O)OCC | CC=O.CCC=C=CO | 203 | 42
CC(=O)C(C)CCl | C/C=C\Cl.CC=O | 364 | 123
CCS/C(=N\C)C(C)O | CC=O.CCS/C=N\C | 367 | 77